Computed reactions, easiest found (gas phase, electronic energies; products apart; machine-learned potential, ±0.6 kcal/mol)

{"reactant": "CC1=C(SC(C)Cl)SC1", "reactions_kcal_mol": [{"product": "C=C(C)C(=S)SC(C)Cl", "reaction_energy": -6, "barrier": 28, "type": "ring opening"}, {"product": "C=CCl.CC1CSC1=S", "reaction_energy": 15, "barrier": 46}]}

* * *

{"reactant": "C=CC(C)(C=O)OC(=C)C", "reactions_kcal_mol": [{"product": "CC(=O)CC/C=C(/C)C=O", "reaction_energy": -25, "barrier": 28, "type": "[3,3] sigmatropic shift"}, {"product": "CC(=O)CC/C=C(\\C)C=O", "reaction_energy": -27, "barrier": 28, "type": "[3,3] sigmatropic shift"}]}

* * *

{"reactant": "C#COC(C)C(C)(C)Br", "reactions_kcal_mol": [{"product": "C=C=O.C=CC(C)(C)Br", "reaction_energy": -14, "barrier": 31, "type": "loss of ketene"}, {"product": "Br.C#COC(C)C(=C)C", "reaction_energy": 22, "barrier": 52, "type": "loss of hydrogen bromide"}, {"product": "Br.C#COC(C)=C(C)C", "reaction_energy": 22, "barrier": 53, "type": "loss of hydrogen bromide"}, {"product": "C#CO.C=CC(C)(C)Br", "reaction_energy": 19, "barrier": 60}, {"product": "C#CO[C@@H](C)[C@@H](C)CBr", "reaction_energy": 2, "barrier": 67}]}